Easiest reactions found, calculated (gas phase, no zero-point energy; products apart)

**C#CN(N)C=C=C**

| product | reaction energy (kcal/mol) | barrier (kcal/mol) |
|---|---|---|
| C=C1C=[C-][N+](N)=C1 | -16 ± 1 | 24 ± 1 |
| C#C[N+](=N)[CH-]C=C | -1 ± 1 | 34 ± 1 |

---

**CCOCC#CC#CS**

| product | reaction energy (kcal/mol) | barrier (kcal/mol) |
|---|---|---|
| CCOCC#CC=C=S | -10 ± 1 | 42 ± 1 |
| C=C=CC#CS.CC=O | 7 ± 1 | 50 ± 1 |
| C=C.OCC#CC#CS | 19 ± 1 | 71 ± 1 |

---

**CC(=O)C1=CC(O)CCN1**

| product | reaction energy (kcal/mol) | barrier (kcal/mol) |
|---|---|---|
| C[C@@]1(O)C2=NCC[C@@H](O)[C@@H]21 | 49 ± 1 | 55 ± 1 |
| C=C(NCCC=O)C(C)=O | 15 ± 1 | 63 ± 1 |
| CC(=O)C1=[NH+]CCC([O-])C1 | 49 ± 1 | 64 ± 1 |
| C=C([O-])C1=[NH+]CCC(O)C1 | 23 ± 1 | 65 ± 1 |
| C=CC(O)CC(=N)C(C)=O | 18 ± 1 | 88 ± 1 |
| C/C(O)=C1\NC[C@@H]2[C@H](O)[C@H]12 | 31 ± 1 | 96 ± 1 |
| CC(=O)/C=C/C(O)CC=N | 17 ± 1 | 103 ± 2 |
| CC=O.OC1C=C=NCC1 | 71 ± 1 | 149 ± 1 |